Computed reactions and their energies (gas phase, no zero-point energy; products apart; closed-shell steps only; ±0.5 kcal/mol)

{"reactant": "NC(=[NH2+])C([O-])=S", "reactions_kcal_mol": [{"product": "N=C(N)C(O)=S", "reaction_energy": 1.1, "type": "[1,4] hydrogen shift"}, {"product": "NC(=O)C(N)=S", "reaction_energy": -17.0}, {"product": "N=C([NH3+])C([O-])=S", "reaction_energy": 23.4, "type": "[1,3] hydrogen shift"}]}


{"reactant": "C[C@]12C[C@@]1(F)[C@@H](N)O2", "reactions_kcal_mol": [{"product": "CC(=O)C/C(F)=C\\N", "reaction_energy": -32.5}]}


{"reactant": "CC1=CC/C1=N/CC=S", "reactions_kcal_mol": [{"product": "C=CC(C)=C=NCC=S", "reaction_energy": 3.0, "type": "ring opening"}, {"product": "C/C=C/CC#[N+]/C=C/[S-]", "reaction_energy": 12.1}]}


{"reactant": "C=C(S)CC(C)=O", "reactions_kcal_mol": [{"product": "CC(=O)CC(C)=S", "reaction_energy": -4.1, "type": "[1,3] hydrogen shift"}, {"product": "CC1(S)CC(=O)C1", "reaction_energy": 4.2}, {"product": "C=C(O)CC(=C)S", "reaction_energy": 11.3, "type": "[1,3] hydrogen shift"}, {"product": "CC1CC(=S)CO1", "reaction_energy": 2.4}, {"product": "C=C=S.CC(C)=O", "reaction_energy": 23.7, "type": "loss of acetone"}]}